Calculated reaction energies (gas phase, electronic energies; relative to separate molecules; products apart, ions in contact; closed-shell steps only; machine-learned potential)

product, reaction energy (kJ/mol)

**COP(=O)(OC)OCCOC(C)=O**
C=COC(C)=O.COP(=O)(O)OC	60 ± 4
COP1(O)(OCCOC(C)=O)CO1	202 ± 4
CC=O.COP(=O)(OC)OCC=O	135 ± 4  (loss of acetaldehyde)
CC(=O)[O-].CO[P+]1(OC)OCCO1	236 ± 4
C=O.COP(=O)(OC)OCC(C)=O	137 ± 4  (loss of formaldehyde)

---

**CC(C)[C@@H](C)[C@](C)(F)Br**
Br.C=C(F)C(C)C(C)C	85 ± 3  (loss of hydrogen bromide)
Br.C/C(F)=C(/C)C(C)C	77 ± 3  (loss of hydrogen bromide)
C=C(Br)C(C)C(C)C.F	61 ± 3  (loss of hydrogen fluoride)
C/C(Br)=C(\C)C(C)C.F	55 ± 3  (loss of hydrogen fluoride)

---

**BrCC1CSC1**
Br.C=C1CSC1	91 ± 2  (loss of hydrogen bromide)
BrC1CCSC1	-70 ± 2
CC1(Br)CSC1	-15 ± 2
BrCCC1CS1	-10 ± 2

---

**CC1(Br)SC1=O.CC1(C)CPO1**
CC1(C)C[PH]2(O1)SC(C)(Br)C2=O	-139 ± 4

---

**CC[C@@H](Cl)NC(=S)[C@@H](C)F**
CC[C@H]1N=C([C@@H](C)F)S1.Cl	113 ± 3  (loss of hydrogen chloride)
CC/C=N/C(=S)C(C)F.Cl	112 ± 3  (loss of hydrogen chloride)
C/C=C\Cl.CC(F)C(=N)S	143 ± 3
C/C=C/Cl.CC(F)C(N)=S	91 ± 3
CCC(Cl)N=C=S.CCF	88 ± 3
CC.CC(F)C(=S)/N=C/Cl	148 ± 3  (loss of ethane)

---

**C=C1OCOC1OC=O**
O=COCC1=COCO1	33 ± 2  ([3,3] sigmatropic shift)
CC1=COCO1.O=C=O	-61 ± 2  (loss of carbon dioxide)
C=C(C=O)OCOC=O	28 ± 2
C=O.O=COC1CC1=O	198 ± 2  (loss of formaldehyde)
C=C1OCOC1O.[C-]#[O+]	37 ± 2  (loss of carbon monoxide)
C/C(=C/OC=O)OC=O	-36 ± 2

---

**C#CCCOP(=O)(OC)OC**
[C]=CCCOP(=O)(OC)OC	198 ± 3  ([1,2] shift of a group)
CO[PH]1(OC)OC=C=CCO1	284 ± 3
C#CCC=O.CO[PH](=O)OC	174 ± 3
C#CCCO[PH](=O)OC.C=O	186 ± 3  (loss of formaldehyde)
C#C.C=COP(=O)(OC)OC	115 ± 3  (loss of acetylene)

---

**CC[C@@H]1COC(=O)C[C@H]1S**
CC[C@H](CO)[C@H]1CC(=O)S1	49 ± 3
C=C(O)OCC(C=S)CC	157 ± 3
CCC1C=CC(=O)OC1.S	70 ± 3  (loss of hydrogen sulfide)
CC[C@H](C=O)[C@H](S)CC=O	92 ± 3
C=C(CC)C(S)CC(=O)O	12 ± 3
CC[C@H](CO)[C@H](S)C=C=O	138 ± 3